Loss of methane, calculated (electronic energies, gas phase; products apart; closed-shell steps only; from a machine-learned potential)

reaction energy, barrier in kcal/mol
CSCOC(C)(S)CO>>C.CSCOC(=S)CO  9.0 ± 0.6  93.5 ± 2.1
CCNC(=C=N)C(C)=O>>C.CCNC(=C=O)C#N  10.9 ± 0.6  79.0 ± 0.6
C=C(C)N(C)[SiH2]OC>>C.C=C(C)N(C)[SiH]=O  10.3 ± 0.6  83.7 ± 0.6
CO/N=C(\C)C1CC1>>C.C=C(N=O)C1CC1  27.3 ± 0.6  80.6 ± 2.1
C=CC[C@@](C)(NO)[C@@H](C)NC>>C.C=CCC(C)(/C=N/C)NO  10.9 ± 0.8  83.8 ± 2.1
CN[Si]1(C)CN1>>C.C/N=[Si]1/CN1  55.2 ± 0.5  80.9 ± 0.4
C[C@H](N)[C@H]([SiH3])[C@@H](C)O>>C.C[C@H](N)[C@H]([SiH3])C=O  6.9 ± 0.6  89.8 ± 0.6
C/C=C(/CF)C(C)O>>C.C/C=C(\C=O)CF  9.0 ± 0.6  91.2 ± 0.6
BCC(C)(O)/C(C)=C/N>>BCC(=O)/C(C)=C/N.C  0.8 ± 0.6  84.2 ± 0.6
COC(C)/C(O)=C\N>>C.CO/C=C(\O)C=N  17.3 ± 0.6  66.7 ± 0.6
CCNN(CC)C(C)NC>>C.C=NN(CC)C(C)NC  12.5 ± 0.7  95.1 ± 2.1
CN/C(=C(\O)Cl)C(C)C>>C.CC(C)C(=N)C(=O)Cl  -9.0 ± 0.6  63.8 ± 2.1
C=C(Cl)/C(C)=N/N(C)C>>C.C=C(Cl)C(=C)/N=N/C  15.4 ± 0.6  71.8 ± 2.1